Isomers by computed energy, kcal/mol (electronic energies, gas phase; best shapes found)

CCC(C)(Cl)C(=O)SC=O  0.0
CC1(C(=O)Cl)CCOCS1  3.4 ± 0.7
CC1(Cl)CCOCSC1=O  8.0 ± 0.7
C=CC(C)(Cl)C(=O)SCO  14.2 ± 0.7
CC(Cl)(C=O)CCOC=S  17.1 ± 0.7

---

C#C/C(=N\CC)C(CN)OC  0.0
C=C=C(NCC)C(C=N)OC  0.5 ± 0.8
C#C[C@]1(NCC)[C@H](N)[C@@H]1OC  13.9 ± 0.8

---

C=C(C)/C=N/C  0.0
C=C=CN(C)C  28.8 ± 0.4
C#CCN(C)C  31.9 ± 0.4
C=C[CH-][N+](=C)C  37.6 ± 0.4
C=C[C]N(C)C  45.1 ± 0.4
C[N+]1(C)C=[C-]C1  83.6 ± 0.4

---

CC1COCCB1N  0.0
CC1(BN)CCOC1  10.0 ± 0.6
CC12COCC[BH-]1[NH2+]2  35.4 ± 0.6
C=C[BH-]1[NH2+]C1(C)CO  45.9 ± 0.6

---

CC(C)(O)N(CCN)C1C=N1  0.0
CC1(C)ON2CC2N1CCN  16.8 ± 0.8
C=C(C)ON1CC1NCCN  29.4 ± 0.8
CC1(C)ONC[C]N1CCN  32.2 ± 0.8

---

C/P=C\N=C(/C)SOO  0.0
C/P=C/N=C(\C)SOO  1.4 ± 0.7
CP1C=NC1(C)SOO  2.8 ± 0.6

---

C=C(C(N)N)C(C=N)C(=N)[SiH3]  0.0
C=C(C1=C([SiH3])NNC1)C(N)N  9.8 ± 0.8
NC(N)/C(C[SiH3])=C1/[C]NNC1  34.7 ± 0.8
C=C(C1=C([SiH3])[NH2+]N[CH-]1)C(N)N  57.7 ± 0.8

---

[SiH3]C=C=Cc1ccc(Cl)cc1  0.0
ClC1=CC/C(=C\C2=C[SiH2]2)C=C1  31.4 ± 0.8
[SiH2]=CC1=CC12C=CC(Cl)=CC2  68.5 ± 0.8

---

N=C/C=C1/CCOC1=O  0.0
N#C/C=C1/CCOC1O  8.0 ± 0.6
N=C=CC1(C(=O)O)CC1  19.1 ± 0.6
N=C=CC1=C(O)OCC1  29.5 ± 0.6

---

C#CC=C=CC(=O)O  0.0
C#C/C=C\C1OC1=O  13.8 ± 0.3
OC1=CC2=CC2=CO1  32.0 ± 0.4